Computed reactions, easiest found (electronic energies, gas phase; closed-shell steps only; from a machine-learned potential, ±5 kJ/mol)

{"reactant": "COC(=O)[C@@H]1C(=O)N[C@@H]1c1ccc(C#N)cc1", "reactions_kj_mol": [{"product": "COC(=O)C1=C(O)NC1c1ccc(C#N)cc1", "barrier": 343, "reaction_energy": 79, "type": "[1,3] hydrogen shift"}]}